Computed barriers for different R in [R]c1ccc[nH]1 with borane (addition) (gas phase, electronic energies; relative to separate molecules; lowest routes found; ±0.03 eV)

R = 4-pyridyl: B.c1c[nH]c(-c2ccncc2)c1 → BC1(c2ccncc2)CC=CN1

R,barrier / eV,reaction energy / eV
isopropyl,0.14,-0.29
4-pyridyl,0.29,-0.15
H,0.18,-0.25
tert-butyl,0.21,-0.24
vinyl,0.29,-0.12
aminomethyl,0.34,-0.28
chloromethyl,0.17,-0.30
cyanomethyl,0.16,-0.33
trifluoromethoxy,0.20,-0.61